Loss of isocyanic acid, calculated (electronic energies, gas phase; products apart; closed-shell steps only; from a machine-learned potential, ±2 kJ/mol)

reaction energy in kJ/mol
C[C@@]1(N=C=O)C[C@@H]1F>>C=C1CC1F.N=C=O  127
C[C@@]1(N=C=O)C[C@@H]1F>>CC1=CC1F.N=C=O  129
N=C(O)CC1=NC1>>C=C1CN1.N=C=O  47
N#CO/C=C/N>>C#CN.N=C=O  21
N=C(O)CC1=NC1>>CC1=NC1.N=C=O  13
C[Si]1(C(S)(Cl)OC#N)CC1>>C[Si]1(C(=S)Cl)CC1.N=C=O  -88